Computed reactant, transition state and product (electronic energies, gas phase; from a machine-learned potential, ±0.6 kcal/mol)

C/C=C(\SC)C(C)(C)C → C.C=CC(=S)C(C)(C)C (loss of methane)

Reactant (Å):
C -1.156 -0.903 2.490
C -0.127 -0.331 1.568
C -0.131 -0.383 0.229
S -1.485 -1.157 -0.639
C -2.817 0.007 -0.277
C 0.985 0.171 -0.650
C 2.133 0.743 0.179
C 0.431 1.283 -1.547
C 1.537 -0.957 -1.528
H -1.801 -0.118 2.892
H -0.674 -1.382 3.341
H -1.781 -1.633 1.980
H 0.700 0.176 2.049
H -3.691 -0.344 -0.821
H -2.555 1.004 -0.622
H -3.044 0.028 0.786
H 1.808 1.582 0.792
H 2.912 1.102 -0.493
H 2.573 -0.014 0.829
H -0.392 0.916 -2.158
H 1.216 1.647 -2.212
H 0.077 2.121 -0.947
H 2.329 -0.571 -2.171
H 0.760 -1.379 -2.162
H 1.953 -1.755 -0.911

Transition state (Å), 67.7 kcal/mol above it:
C -1.276 -0.873 2.106
C -0.081 -0.473 1.434
C 0.006 -0.534 0.051
S -1.352 -1.109 -0.768
C -3.271 0.222 0.559
C 1.166 0.094 -0.724
C 2.337 0.437 0.196
C 0.676 1.372 -1.408
C 1.657 -0.891 -1.787
H -2.148 -0.248 1.479
H -1.325 -0.664 3.169
H -1.664 -1.850 1.824
H 0.648 0.112 1.980
H -3.939 -0.626 0.613
H -3.187 0.658 -0.424
H -3.441 0.969 1.328
H 2.086 1.236 0.895
H 3.176 0.783 -0.408
H 2.667 -0.432 0.766
H -0.140 1.153 -2.093
H 1.492 1.829 -1.971
H 0.324 2.095 -0.670
H 2.473 -0.445 -2.357
H 0.853 -1.149 -2.473
H 2.023 -1.810 -1.324

Product (Å), at 14.5 kcal/mol:
C -0.950 -0.968 2.503
C -0.120 -0.403 1.620
C 0.114 -0.900 0.250
S -0.752 -2.132 -0.378
C -3.472 0.914 -0.202
C 1.200 -0.167 -0.534
C 2.515 -0.224 0.259
C 0.767 1.294 -0.716
C 1.439 -0.777 -1.909
H -2.634 0.316 0.144
H -1.066 -0.549 3.493
H -1.516 -1.853 2.246
H 0.434 0.476 1.920
H -4.348 0.278 -0.301
H -3.234 1.352 -1.167
H -3.678 1.704 0.514
H 2.445 0.284 1.219
H 3.301 0.261 -0.319
H 2.812 -1.258 0.438
H -0.160 1.351 -1.288
H 1.542 1.830 -1.264
H 0.614 1.806 0.234
H 2.209 -0.202 -2.424
H 0.532 -0.764 -2.510
H 1.768 -1.812 -1.831

Bond lengths, start to saddle to product (Å; atoms in order): C1–H10 1.09, 1.24, 3.17; S4–C5 1.81, 2.69, 4.09; C5–H10 3.33, 1.52, 1.09